Computed barriers for different R in [R]C(C)Cl with hydroxyborane (electronic energies, gas phase; relative to separate molecules; lowest routes found; from a machine-learned potential, ±0.5 kcal/mol)

R = chloro: BO.CC(Cl)Cl → CC(Cl)(Cl)BO.[H][H]

barrier, kcal/mol
BO.CC(C)Cl → CC(C)(Cl)BO.[H][H]: 43.8
BO.CC(Cl)CO → CC(Cl)(BO)CO.[H][H]: 44.0
BO.CC(Cl)[Si](C)(C)C → CC(Cl)(BO)[Si](C)(C)C.[H][H]: 44.1
BO.CC(Cl)Cl → CC(Cl)(Cl)BO.[H][H]: 44.7
BO.CCCl → CC(Cl)BO.[H][H]: 44.9
BO.CC(Cl)Br → CC(Cl)(Br)BO.[H][H]: 45.7
BO.CC(Cl)CF → CC(Cl)(BO)CF.[H][H]: 46.6
BO.CC(Cl)C(F)(F)F → CC(Cl)(BO)C(F)(F)F.[H][H]: 50.0